Calculated reaction energies (electronic energies, gas phase; closed-shell steps only; machine-learned potential, ±0.9 kcal/mol)

reaction, reaction energy (kcal/mol)
CC(C)C(C[Si](C)(C)C)C(=O)[O-]>>CC(C)/C(C[Si](C)(C)C)=C(/[O-])O,24